Reactions found by calculation (gas phase, electronic energies)

CC(=C=[CH:1]C)[CH:2]1C[S:3]1>>C/C(C#[C:1]C)=[CH:2]/C[SH:3]
broken C1–H4, C2–S3; formed S3–H4
barrier 172 ± 2 kJ/mol; ΔE -8 ± 2 kJ/mol

CC=C=C(C)[CH:1]1[CH2:2][S:3]1>>CC=C=C(C)[CH2:1][CH:2]=[S:3]
broken C1–S3, C2–H4; formed C1–H4
barrier 213 ± 2 kJ/mol; ΔE 12 ± 2 kJ/mol

C[CH:1]=C=[C:2](C)[CH:3]1[CH2:4][S:5]1>>C[CH:1](C#[C:2]C)[CH2:4][CH:3]=[S:5]
broken C2–C3, C4–S5; formed C1–C4
barrier 225 ± 2 kJ/mol; ΔE 9 ± 2 kJ/mol

CC=C=C(C)[CH:1]1[CH2:2][S:3]1>>CC=C=C(C)[C:1](=[CH2:2])[SH:3]
broken C1–H4, C2–S3; formed S3–H4
barrier 253 ± 9 kJ/mol; ΔE -2 ± 2 kJ/mol